Computed activation energies (gas phase, no zero-point energy; relative to the pair in contact; ±2 kJ/mol)

Start: CC(=O)OC1=CC1.[C-]#N

| product | barrier (kJ/mol) | kind |
|---|---|---|
| C#N.C=C([O-])OC1=CC1 | 52 | hydrogen transfer between molecules |
| [CH-]=C(CC#N)OC(C)=O | 103 |  |
| C=C([CH-]C#N)OC(C)=O | 122 |  |
| CC(=O)O/[C-]=C/CC#N | 124 |  |

Start: C=[NH2+].O=C(O)C1=CC1

| product | barrier (kJ/mol) | kind |
|---|---|---|
| [NH3+]CC1(C(=O)O)C=C1 | 87 | addition |
| C[NH2+]C1(C(=O)O)C=C1 | 110 | addition |
| C[NH2+]C1C=C1C(=O)O | 114 | addition |

Start: C[C+](C)C.OCC1=CC1

| product | barrier (kJ/mol) | kind |
|---|---|---|
| CC(C)(C)C/C=C1\C[OH+]1 | 2 |  |

Start: NCC1=CC1.[BH4-]

| product | barrier (kJ/mol) | kind |
|---|---|---|
| B.NC[C-]1CC1 | 103 | hydrogen transfer between molecules |
| [BH3-]CC(=C)CN | 143 |  |
| B.[CH-]=C(C)CN | 146 |  |
| [BH3-]C(C=C)CN | 157 |  |

Start: C#CCC1=CC1.[BH4-]

| product | barrier (kJ/mol) | kind |
|---|---|---|
| B.C#CC[C-]1CC1 | 83 | hydrogen transfer between molecules |
| [BH3-]C(C=C)CC#C | 90 |  |
| [BH3-]CC(=C)CC#C | 145 |  |
| B.C#CCC(=[CH-])C | 147 |  |

Start: COCC1=CC1.[N-]=[N+]=[N-]

| product | barrier (kJ/mol) | kind |
|---|---|---|
| COC[C@@]12C[C@@H]1N=N[N-]2 | 77 | [3+2] cycloaddition |
| COC[C@@]12C[C@@H]1[N-]N=N2 | 89 | [3+2] cycloaddition |
| C=C(/C=N\N=[N-])COC | 144 |  |
| C=C/C(COC)=N\N=[N-] | 169 |  |
| C=C/C(COC)=N/N=[N-] | 185 |  |

Start: C#CC1=CC1.CC(=O)[O-]

| product | barrier (kJ/mol) | kind |
|---|---|---|
| [CH-]=C=C1CC1OC(C)=O | 58 | addition |
| [CH-]=C(OC(C)=O)C1=CC1 | 101 | addition |
| [CH-]=C=C=CCOC(C)=O | 111 |  |
| C#CC1(OC(C)=O)[CH-]C1 | 115 | addition |
| [CH-]=C=C(C=C)OC(C)=O | 157 |  |

Start: C=[OH+].C[Si](C)(C)C1=CC1

| product | barrier (kJ/mol) | kind |
|---|---|---|
| [CH2+]/C=C(/CO)[Si](C)(C)C | 23 |  |

Start: OC1=CC1.[Br-]

| product | barrier (kJ/mol) | kind |
|---|---|---|
| CC=C=O.[Br-] | 146 |  |
| O=C1CC1.[Br-] | 147 | hydrogen shift, carried by another molecule |
| [CH2-]/C(O)=C/Br | 181 |  |

Start: N#CCC1=CC1.[Br-]

| product | barrier (kJ/mol) | kind |
|---|---|---|
| [CH2-]/C(=C/Br)CC#N | 136 |  |
| N#CC/[C-]=C/CBr | 147 |  |
| [CH2-]/C=C(/Br)CC#N | 161 |  |

Start: FC(F)(F)OC1=CC1.[Cl-]

| product | barrier (kJ/mol) | kind |
|---|---|---|
| FC(F)(F)O[C-]1CC1Cl | 89 | addition |
| FC(F)(F)O/[C-]=C/CCl | 104 |  |
| [CH2-]/C(=C/Cl)OC(F)(F)F | 115 |  |
| [CH2-]/C(=C\Cl)OC(F)(F)F | 154 |  |

Start: FC(F)C1=CC1.[OH3+]

| product | barrier (kJ/mol) | kind |
|---|---|---|
| F.F[CH+]C1=CC1.O | 25 | loss of hydrogen fluoride |
| C=C(C[OH2+])C(F)F | 58 |  |